Loss of methanethiol: 8 computed examples (electronic energies, gas phase; products apart; closed-shell steps only; machine-learned potential)

barrier, reaction energy in kcal/mol
C=C(N)[C@@H](CN)[C@H](N)CS → C=C(N)C(C=N)CN.CS: 80 ± 2, +21 ± 1
CSC(C)C1(CCl)[BH2-][NH+]1C → C=CC1(CCl)[BH2-][NH+]1C.CS: 71 ± 1, +26 ± 1
C=NCC(C)(CF)SC → C=NC/C(C)=C\F.CS: 74 ± 2, +23 ± 1
CSN1CCC[SiH](C)C1 → C=C[SiH](C)CN=C.CS: 78 ± 2, +31 ± 1
C=NCC(C)(CF)SC → C=N/C=C(\C)CF.CS: 73 ± 2, +19 ± 1
C=C(C)C(S)SC → C=C(C)C=S.CS: 40 ± 1, +17 ± 1
CSC(C)C1(CCl)[BH2-][NH+]1C → BN(C)/C(=C/C)CCl.CS: 62 ± 1, +2 ± 1
CSN1CCC[SiH](C)C1 → CS.C[SiH]1CCC=NC1: 61 ± 2, +10 ± 1